Isomers by computed energy, eV (gas phase, no zero-point energy; best shapes found; ±0.02 eV)

| isomer | energy |
|---|---|
| CCC#CC(=N)C(C)(N)N | 0.00 |
| CC=C=C=C(N)C(C)(N)N | 0.35 |
| CC=C=C[C@]1(N)N[C@@]1(C)N | 0.71 |

| isomer | energy |
|---|---|
| C=C[SiH2]C(C)(C)C | 0.00 |
| C=[Si](C)C(C)(C)C | 0.31 |
| CC(C)(C)[SiH]1CC1 | 0.35 |
| C/C=[SiH]/C(C)(C)C | 0.82 |
| C/C=[SiH]\C(C)(C)C | 0.85 |

| isomer | energy |
|---|---|
| C/C=N/N=C\O | 0.00 |
| C/C=N\N=C\O | 0.17 |
| CC(C=O)N=N | 0.64 |
| C[C@H]1N=N[C@H]1O | 1.07 |

| isomer | energy |
|---|---|
| CC1(C)CSCC1F | 0.00 |
| CC1(C)CSC(F)C1 | 0.00 |
| CC[C@]1(C)C[C@H](F)S1 | 0.62 |
| CC(C)(/C=C\F)CS | 0.98 |